CC(=O)OC(=O)Cc1ccc(C#N)cc1 with 5 partners: lowest computed barriers found (gas phase, no zero-point energy; reactants and products apart; ±0.05 eV)

| partner | products | barrier (eV) | reaction energy (eV) |
|---|---|---|---|
| hydroxylamine | CC(=O)NO.N#Cc1ccc(CC(=O)O)cc1 | 0.34 | -0.56 |
| methanol | COC(C)=O.N#Cc1ccc(CC(=O)O)cc1 | 0.54 | -0.68 |
| ammonia | CC(=O)OC(N)(O)Cc1ccc(C#N)cc1 | 1.27 | -0.47 |
| hydrogen fluoride | CC(=O)O.N#Cc1ccc(CC(=O)F)cc1 | 1.39 | -0.23 |
| phosphine | CC(=O)OC(O)(P)Cc1ccc(C#N)cc1 | 1.82 | -0.40 |